[4+2] cycloaddition: 6 computed examples (gas phase, electronic energies; relative to separate molecules; ±3 kJ/mol)

(barrier, reaction energy; kJ/mol)
C=C/C=C(/C)O.N#CC1=CC1Br | C[C@@]1(O)C=CC[C@]2(C#N)[C@H](Br)[C@@H]21 | 74 | -267
C#CC(O)(O)O.FC1=CN=NC1 | OC(O)(O)C1=CC2(F)C=NN1C2 | 75 | -146
C#CC(O)(O)O.FC1=CN=NC1 | OC(O)(O)C1=CN2CC1(F)C=N2 | 88 | -141
C=C(Br)C#CS.C=C(N)PF | NC1(PF)CCC(Br)=C=C1S | 88 | -85
C#CC(=N)C=O.C=C1CCO1 | O=CC1=C=CC2(CCO2)CN1 | 165 | -75
O=C(F)C(=O)F.S=CCCl | FC1=C(F)OC(CCl)SO1 | 177 | +123